Lowest calculated barriers found (electronic energies, gas phase; products apart; closed-shell steps only)

C[C@@H]1[C@@H](ON)[C@@H]1OCCl

| product | reaction energy (kJ/mol) | barrier (kJ/mol) | kind |
|---|---|---|---|
| C[C@H](N)[C@H](C=O)OCCl | -226 ± 3 | 193 ± 9 |  |
| C=CC(CON)OCCl | -21 ± 3 | 270 ± 3 |  |
| CC1=CC1OCCl.NO | 137 ± 3 | 371 ± 3 |  |

* * *

O=C1CNOC1NO

| product | reaction energy (kJ/mol) | barrier (kJ/mol) | kind |
|---|---|---|---|
| N=C1ONCC1=O.O | -120 ± 2 | 268 ± 2 | loss of water |
| N=CC(=O)C(O)NO | -111 ± 2 | 299 ± 2 |  |
| CNOC1NOC1=O | 32 ± 2 | 330 ± 2 |  |
| ONC1ONC=C1O | 42 ± 2 | 344 ± 2 | [1,3] hydrogen shift |
| ON[C@@H]1ON2C[C@@]12O | 141 ± 2 | 372 ± 2 |  |

* * *

O[C@@H]1C[C@H](O)NCO1

| product | reaction energy (kJ/mol) | barrier (kJ/mol) | kind |
|---|---|---|---|
| O=CCC(O)NCO | 34 ± 2 | 179 ± 2 |  |
| NCOC(O)CC=O | 32 ± 2 | 182 ± 2 |  |
| C=NC(O)CC(O)O | 29 ± 2 | 249 ± 2 |  |
| O.OC1CC=NCO1 | 50 ± 2 | 250 ± 2 | loss of water |
| O.OC1C=CNCO1 | 65 ± 2 | 274 ± 2 | loss of water |
| O.OC1C=COCN1 | 76 ± 2 | 285 ± 2 | loss of water |
| CC(O)OCNC=O | -40 ± 2 | 335 ± 2 |  |

* * *

CNC1=CCC(C)(S)CCC1

| product | reaction energy (kJ/mol) | barrier (kJ/mol) | kind |
|---|---|---|---|
| C/N=C1\CCCC(C)(S)CC1 | -3 ± 3 | 262 ± 3 | [1,3] hydrogen shift |
| CCC/C(=C\CC(C)=S)NC | 61 ± 3 | 324 ± 3 |  |
| C=CC(CC/C=C(/C)S)NC | 110 ± 3 | 328 ± 3 |  |
| C=C(/C=C\C(C)(S)CC)NC | 85 ± 3 | 364 ± 9 |  |
| C.CNC1=CCC(=S)CCC1 | 85 ± 3 | 379 ± 9 | loss of methane |
| CCC/C(=C\C=C(\C)S)NC | 49 ± 3 | 487 ± 3 |  |